Calculated relative energies of isomers, kcal/mol (gas phase, electronic energies; best shapes found; machine-learned potential, ±0.6 kcal/mol)

isomer,energy
N=C(O)N1C=COC1,0.0
C1=NOC2COCN12,29.7
O/N=C\N1C=COC1,43.5
[O-]N/C=[N+]1\C=COC1,55.8

---

isomer,energy
CC(=O)O/N=C/C(=O)O,0.0
C=C(O)O/N=C/C(=O)O,22.8
CC(=O)ON=C=C(O)O,46.5

---

isomer,energy
CC(=O)NC(C)F,0.0
C/C(O)=N\C(C)F,12.8
CC(=N)OC(C)F,14.4
C=C(O)NC(C)F,23.6

---

isomer,energy
COC(=O)C(F)CS(C)(=O)=O,0.0
COC(=O)C(F)C=S(C)(=O)O,40.9
C=S(=O)(O)CC(F)C(=O)OC,47.1
COC1(O)OS(C)(=O)=CC1F,47.8
C=S1(=O)CC(F)C(O)(OC)O1,53.3

---

isomer,energy
FCCc1ccc(Cl)cc1,0.0
FCC=C1C=CC(Cl)C=C1,28.5
F[C@H]1C[C@@]12C=C[C@H](Cl)C=C2,41.0

---

isomer,energy
C=CCC(=O)OC=N,0.0
CN1CC=CC(=O)O1,28.1
C=CCC(=O)ON=C,36.5